Computed reactions and their energies (gas phase, no zero-point energy; relative to separate molecules; products apart, ions in contact; closed-shell steps only; machine-learned potential, ±0.6 kcal/mol)

Reactant: C/C=N/C1=COCN1
Product: C=[NH+]C(=C\[O-])/N=C/C
Reaction energy: 10 kcal/mol

Reactant: C/C=N/C1=COCN1
Product: C=CNC1=COCN1
Reaction energy: 7 kcal/mol

Reactant: C/C=N/C1=COCN1
Product: C=NC(C=O)/N=C/C
Reaction energy: 4 kcal/mol

Reactant: C/N=C/C(N)(O)OC=S
Product: C/N=C/C(N)=O.O=CS
Reaction energy: -8 kcal/mol

Reactant: C/N=C/C(N)(O)OC=S
Product: C/N=C/C(=[NH2+])O.O=C[S-]
Reaction energy: 0 kcal/mol

Reactant: CC(S)=C(N)N.NCC(O)(P)Br
Product: C/C(S)=C(/N)[NH2+]PC(=O)CN.[Br-].[H][H]
Reaction energy: 28 kcal/mol

Reactant: CC#C[C@@H]1[C@H](C)[C@@H]1P
Product: CC=C=CC(C)C=P
Reaction energy: -4 kcal/mol

Reactant: CC#C[C@@H]1[C@H](C)[C@@H]1P
Product: C=CC(P)C=C=CC
Reaction energy: -1 kcal/mol

Reactant: CC#C[C@@H]1[C@H](C)[C@@H]1P
Product: C/C=C1/P[C@H]2[C@@H](C)[C@@H]12
Reaction energy: -14 kcal/mol

Reactant: CC#C[C@@H]1[C@H](C)[C@@H]1P
Product: C=C=C=CC(P)CC
Reaction energy: 5 kcal/mol

Reactant: NOC(O)C(=O)F
Product: O[C@@H]1ON[C@@]1(O)F
Reaction energy: 15 kcal/mol

Reactant: NOC(O)C(=O)F
Product: NO.O=CC(=O)F
Reaction energy: 21 kcal/mol

Reactant: NOC(O)C(=O)F
Product: NO/C(O)=C(\O)F
Reaction energy: 30 kcal/mol

Reactant: NOC(O)C(=O)F
Product: NO[C@@H]1O[C@@]1(O)F
Reaction energy: 28 kcal/mol

Reactant: NOC(O)C(=O)F
Product: N=O.O/C=C(\O)F
Reaction energy: 55 kcal/mol

Reactant: NOC(O)C(=O)F
Product: NOC(=O)C(=O)F.[H][H]
Reaction energy: 20 kcal/mol

Reactant: C=CCC1C[S+]1CN
Product: C=CCC1C[NH2+]CS1
Reaction energy: -21 kcal/mol

Reactant: C=CCC1C[S+]1CN
Product: NC[S+]1CC2CC2C1
Reaction energy: -14 kcal/mol